Isomers by computed energy, kcal/mol (electronic energies, gas phase; best shapes found; ±0.6 kcal/mol)

C[Si](C)(C)CC(=O)OC(=O)CCl < C[Si](C)(C)CC(=O)O/C(O)=C\Cl < C[Si](C)(C)/C=C(\O)OC(=O)CCl
0.0, 14.7, 17.7

C=N/C=C\C=C/SCCl < C/N=C\C=C=CSCCl < C=NC1C=C1CSCCl
0.0, 17.3, 35.4

C=C=C(C#N)N=C < C#[N+][C-](C#N)C=C < C=C=C1[C]NC=N1 < C#CC(=C=N)N=C
0.0, 9.6, 21.6, 24.6

C#CN=C=C=CCC < CC/C=C1/[C]N=C=C1 < CCC1C#CN=C=C1
0.0, 23.7, 54.9